Dissociation: 5 computed examples (electronic energies, gas phase; products in contact; closed-shell steps only; machine-learned potential)

(reaction energy; kcal/mol)
NCC1=CC(=O)OC1([O-])F | NCC1=CC(=O)OC1=O.[F-] | +13.1 ± 0.7
NC(Cl)(CO)CCO | [Cl-].[NH2+]=C(CO)CCO | +12.3 ± 0.6
CCC[C@@](N)([SiH3])C[C@@](C)(N)Cl | CCCC(N)([SiH3])CC(C)=[NH2+].[Cl-] | +4.9 ± 0.8
C=CN(SN)C(=C)CC | C=C[N-]C(=C)CC.[NH2+]=S | +40.2 ± 2.1
CNP(C=S)C(C)CN | C#[S+].CN[P-]C(C)CN | +66.5 ± 2.1